[1,3] shift of a group, calculated reaction energy (electronic energies, gas phase; closed-shell steps only; from a machine-learned potential, ±0.6 kcal/mol)

reaction energy in kcal/mol
CC=C=CC(C)F>>C/C=C\C(F)=C\C  -13.5
C=C(NO)SNOC>>CONSC(=N)CO  -40.2
C/C=C(\F)COC>>C=C(F)C(C)OC  -1.6
NC1(O)N=CC=N1>>NC1=NC(O)C=N1  -6.9
C=NC(Br)(CC)OC>>CC/C(=N/CBr)OC  -4.6
CCC(=C=C(F)Cl)CF>>C=C(CC)/C(F)=C(/F)Cl  -12.1
C[C@@H]1[C@H](Cl)[C@@]1(Cl)C(=S)Br>>C[C@H]1SC(Br)=C(Cl)[C@H]1Cl  -25.4
C=C(F)O/N=C/O>>O=C(F)C/N=C/O  -58.1
N#CC1(N)COC=N1>>N#CC1=NC(N)OC1  3.6
C=C(NSN)C(C)OC>>COC(C)C(=N)CSN  -7.0